Calculated relative energies of isomers, kJ/mol (electronic energies, gas phase; best shapes found; ±1.8 kJ/mol)

| isomer | energy |
|---|---|
| [NH+]#CCO | 0 |
| N#CC[OH2+] | 77 |
| [OH2+]C1C=N1 | 171 |

| isomer | energy |
|---|---|
| N=C1N=CCC(=O)O1 | 0 |
| C=C1OC=NC(=N)O1 | 94 |
| C=C(OC#N)OC=N | 182 |
| [C-]#[N+]C(=N)OC(=C)O | 182 |

| isomer | energy |
|---|---|
| S=C1CSCN1 | 0 |
| SC1=CSCN1 | 68 |
| [S-]C1=CSC[NH2+]1 | 141 |
| C=[NH+]/C(S)=C\[S-] | 144 |
| C=NC(S)C=S | 147 |
| S=CC1(S)CN1 | 166 |
| SC1=C[SH+]C[N-]1 | 227 |

| isomer | energy |
|---|---|
| CNC(O)N=C=S | 0 |
| CC(N=C=S)NO | 120 |
| CC1N=C(S)ON1 | 123 |